Computed reactant, transition state and product (gas phase, no zero-point energy; from a machine-learned potential, ±0.5 kcal/mol)

C=C(N)O/C=C/O → CC(=[NH2+])O/C=C/[O-] ([1,6] hydrogen shift)

Start (Å)
C -1.339 1.048 -0.367
C -0.039 1.060 -0.681
N 0.612 2.036 -1.421
O 0.873 0.127 -0.278
C 0.485 -0.694 0.758
C 0.603 -2.012 0.627
O 0.359 -2.928 1.604
H -1.976 1.847 -0.710
H -1.764 0.246 0.209
H 1.477 1.703 -1.814
H 0.028 2.473 -2.113
H 0.137 -0.196 1.654
H 0.931 -2.462 -0.297
H 0.092 -2.473 2.406

Saddle point (Å), 53 kcal/mol above the start
C -1.136 0.310 0.159
C 0.105 0.766 -0.363
N 0.277 1.177 -1.621
O 1.250 0.758 0.342
C 1.116 -0.395 1.181
C 0.776 -1.519 0.481
O -0.353 -2.131 0.735
H -1.988 0.551 -0.468
H -1.263 0.573 1.205
H 1.207 1.338 -1.963
H -0.509 1.303 -2.227
H 0.739 -0.167 2.168
H 1.267 -1.700 -0.480
H -1.008 -1.090 0.428

Product (Å), 22 kcal/mol from the start
C -1.290 0.390 -0.209
C 0.136 0.702 -0.479
N 0.474 1.373 -1.578
O 1.089 0.448 0.327
C 0.858 -0.525 1.365
C 0.581 -1.814 0.905
O 0.474 -2.850 1.569
H -1.918 1.142 -0.685
H -1.414 0.370 0.874
H 1.442 1.579 -1.753
H -0.226 1.674 -2.228
H 1.416 -0.271 2.249
H 0.421 -1.850 -0.204
H -1.567 -0.593 -0.576

Bond lengths, start to saddle to product (Å; atoms in order): O7–H14 0.96, 1.27, 3.72; C1–H14 4.70, 1.43, 1.09


CCSN(NO)C(C)CCl → CC(CCl)/N=[NH+]\O.CC[S-] (dissociation)

Start (Å)
C 0.151 -0.800 3.459
C 0.383 -0.229 2.068
S -0.381 -1.387 0.893
N -0.130 -0.768 -0.649
N 1.083 -0.963 -1.282
O 2.177 -0.356 -0.520
C -0.873 0.401 -1.113
C -0.086 1.708 -1.045
C -1.343 0.181 -2.540
Cl -2.497 -1.170 -2.660
H 0.603 -1.786 3.556
H -0.913 -0.892 3.672
H 0.593 -0.150 4.210
H 1.440 -0.138 1.839
H -0.093 0.746 1.972
H 1.294 -1.949 -1.172
H 2.524 0.289 -1.139
H -1.745 0.462 -0.461
H -0.741 2.549 -1.268
H 0.722 1.708 -1.777
H 0.345 1.852 -0.058
H -0.498 -0.058 -3.179
H -1.850 1.067 -2.914

Saddle point (Å), 55 kcal/mol above the start
C -0.157 -0.363 3.948
C -0.037 -0.193 2.440
S -0.703 -1.596 1.528
N 0.231 -1.066 -1.706
N 1.508 -1.046 -1.422
O 1.915 -0.519 -0.113
C -0.524 0.175 -1.566
C 0.290 1.466 -1.521
C -1.472 0.237 -2.756
Cl -2.624 -1.118 -2.784
H 0.340 -1.274 4.273
H -1.200 -0.415 4.257
H 0.302 0.488 4.453
H 1.011 -0.145 2.147
H -0.521 0.725 2.109
H 1.873 -1.990 -1.441
H 2.588 0.127 -0.349
H -1.128 0.087 -0.658
H -0.375 2.317 -1.658
H 1.036 1.485 -2.316
H 0.789 1.583 -0.565
H -0.912 0.203 -3.688
H -2.062 1.148 -2.716

Product (Å), 50 kcal/mol from the start
C -0.920 0.554 2.792
C -1.222 1.455 1.606
S -2.528 0.834 0.540
N 1.310 -1.501 -1.302
N 2.205 -1.375 -0.335
O 1.705 -1.101 1.000
C 0.240 -0.525 -1.242
C 0.765 0.875 -1.553
C -0.803 -0.914 -2.267
Cl -1.638 -2.424 -1.818
H -0.557 -0.416 2.454
H -1.814 0.395 3.390
H -0.153 1.005 3.423
H -0.333 1.638 1.002
H -1.585 2.433 1.937
H 2.752 -2.222 -0.257
H 2.179 -0.301 1.246
H -0.222 -0.536 -0.251
H -0.048 1.600 -1.503
H 1.202 0.900 -2.551
H 1.539 1.163 -0.843
H -0.342 -1.079 -3.238
H -1.564 -0.143 -2.337

Bond lengths, start to saddle to product (Å; atoms in order): S3–N4 1.68, 3.41, 4.86


C=[NH2+] → C#[NH+].[H][H] (loss of hydrogen)

Start (Å)
C 0.179 -0.397 -0.434
N -0.153 0.421 0.482
H -0.087 -1.441 -0.336
H 0.722 -0.038 -1.298
H 0.078 1.406 0.422
H -0.663 0.116 1.304

Saddle point (Å), 97 kcal/mol above the start
C 0.001 0.316 -0.122
N 0.225 -0.960 0.052
H -0.347 0.552 -1.176
H 0.338 1.140 0.496
H 0.784 -1.160 0.894
H -1.151 0.096 -0.227

Product (Å), 53 kcal/mol from the start
C 0.158 -0.590 0.189
N 0.483 -1.625 0.522
H -0.349 2.284 -0.741
H -0.152 0.399 -0.134
H 0.771 -2.551 0.811
H -1.062 2.066 -0.731

Bond lengths, start to saddle to product (Å; atoms in order): C1–H3 1.08, 1.14, 3.06; N2–H6 1.01, 1.76, 4.19; H3–H6 2.33, 1.32, 0.75